[R]C=CC(=O)OC with hydrogen fluoride: computed barriers against R (electronic energies, gas phase; reactants and products apart; lowest routes found; ±0.7 kcal/mol)

R = amino: COC(=O)/C=C/N.F → CO.N/C=C/C(=O)F

| R | barrier (kcal/mol) | reaction energy (kcal/mol) |
|---|---|---|
| oxiranyl | 39.2 | 10.7 |
| H | 41.1 | 10.5 |
| allyl | 41.3 | 10.2 |
| 2-hydroxyethyl | 41.3 | 10.3 |
| amino | 41.4 | 8.8 |
| phenoxy | 41.4 | 9.9 |